Loss of acetaldehyde: 5 computed examples (gas phase, no zero-point energy; products apart; closed-shell steps only)

(barrier, reaction energy; kcal/mol)
- C=C(CCC)OC(C)OC → CC=O.CCCC(=O)CC: 78.8 ± 0.4, -10.6 ± 0.4
- CC#CP(C)C(C)O → CC=C=PC.CC=O: 40.7 ± 0.6, 18.1 ± 0.6
- C=CC(=O)OCC → CC=C=O.CC=O: 66.7 ± 0.3, 29.1 ± 0.3
- CC(C)(C)C1OCCO1 → CC(C)(C)C=O.CC=O: 72.8 ± 0.4, 8.3 ± 0.4
- CN/C(C)=C(\Cl)C(C)O → CC=O.CN/C(C)=C\Cl: 59.3 ± 0.6, 14.0 ± 0.6